Computed reactions, easiest found (gas phase, no zero-point energy; reactants and products apart; closed-shell steps only; from a machine-learned potential)

Cc1noccn(F)o1.N/C(O)=C(\N)Cl
* CC1=NOC[C@H]([C@@](N)(Cl)C(N)=O)N(F)O1, barrier 28 ± 1 kcal/mol, ΔE = -46 ± 1 kcal/mol  (addition)
* CC1=NOC[C@H]([C@](N)(O)C(=N)Cl)N(F)O1, barrier 38 ± 1 kcal/mol, ΔE = -25 ± 1 kcal/mol  (addition)
* CC1(O/C(N)=C(/N)Cl)NOC=CN(F)O1, barrier 46 ± 1 kcal/mol, ΔE = -8 ± 1 kcal/mol  (addition)
* CO/C(N)=C(/N)Cl.Fn1cconco1, barrier 107 ± 1 kcal/mol, ΔE = +23 ± 1 kcal/mol

---

O=C1NCNC1=C=S
* OC1=NCNC1=C=S, barrier 53 ± 1 kcal/mol, ΔE = +9 ± 1 kcal/mol  ([1,3] hydrogen shift)
* C=NC(=C=S)C(N)=O, barrier 56 ± 1 kcal/mol, ΔE = +3 ± 1 kcal/mol
* O=C1NCN=C1C=S, barrier 64 ± 2 kcal/mol, ΔE = -12 ± 1 kcal/mol  ([1,3] hydrogen shift)
* [O-]C1=NC[NH2+]C1=C=S, barrier 68 ± 1 kcal/mol, ΔE = +38 ± 1 kcal/mol  (hydrogen shift)
* O=C1NC=[NH+]/C1=C/[S-], barrier 69 ± 1 kcal/mol, ΔE = -11 ± 1 kcal/mol  ([1,4] hydrogen shift)
* N=CNC(=C=S)C=O, barrier 86 ± 1 kcal/mol, ΔE = +8 ± 1 kcal/mol
* O=C=NCNC=C=S, barrier 86 ± 1 kcal/mol, ΔE = +11 ± 1 kcal/mol

---

C=C1C[C@H]2C[C@H]2C1
* C=C(C)CC1C=C1, barrier 74 ± 1 kcal/mol, ΔE = +44 ± 1 kcal/mol
* C=C1CC=CCC1, barrier 94 ± 1 kcal/mol, ΔE = -10 ± 1 kcal/mol

---

C=CCC(OC)(OC)OC(F)(F)F
* C=C/C=C(\OC)OC(F)(F)F.CO, barrier 71 ± 1 kcal/mol, ΔE = +21 ± 1 kcal/mol  (loss of methanol)
* COC(=O)CC1CC1.OC(F)(F)F, barrier 75 ± 1 kcal/mol, ΔE = -15 ± 1 kcal/mol
* CC/C=C\C(=O)OC.F.O=C(F)F, barrier 79 ± 1 kcal/mol, ΔE = -13 ± 1 kcal/mol
* C=CCC.COC(=O)OC(F)(F)F, barrier 82 ± 1 kcal/mol, ΔE = -14 ± 1 kcal/mol
* C.C=CCC(=O)OC(F)(F)F.C=O, barrier 83 ± 1 kcal/mol, ΔE = +5 ± 1 kcal/mol
* C#C.COC(C)(OC)OC(F)(F)F, barrier 118 ± 1 kcal/mol, ΔE = +35 ± 1 kcal/mol  (loss of acetylene)

---

N#COC(=O)F.O=CC=C=S
* O=C(F)Oc1nc(=S)cco1, barrier 17 ± 1 kcal/mol, ΔE = -44 ± 1 kcal/mol  ([4+2] cycloaddition)
* N=C(OC=C=C=S)OC(=O)F, barrier 22 ± 1 kcal/mol, ΔE = -9 ± 1 kcal/mol  (addition)
* O=C=NC(=S)C(C=O)C(=O)F, barrier 25 ± 1 kcal/mol, ΔE = -49 ± 1 kcal/mol
* O=C=N/C(=C/C=O)SC(=O)F, barrier 31 ± 1 kcal/mol, ΔE = -48 ± 1 kcal/mol
* N#COC(O)(F)SC#CC=O, barrier 44 ± 1 kcal/mol, ΔE = +17 ± 1 kcal/mol  (addition)

---

C=C(CNC)/C(F)=N/C
* C=[NH+]C/C(C)=C(\F)[N-]C, barrier 40 ± 1 kcal/mol, ΔE = +38 ± 1 kcal/mol  ([1,5] hydrogen shift)
* C=C(C)/C(F)=N/C.C=N, barrier 51 ± 1 kcal/mol, ΔE = +14 ± 1 kcal/mol
* C=C/C(F)=N/C.C=NC, barrier 107 ± 1 kcal/mol, ΔE = +21 ± 1 kcal/mol

---

CCCC(N)(O)CS
* CCCC(=O)CS.N, barrier 42 ± 1 kcal/mol, ΔE = +9 ± 1 kcal/mol  (loss of ammonia)
* CCC/C(N)=C/S.O, barrier 54 ± 1 kcal/mol, ΔE = +13 ± 1 kcal/mol  (loss of water)
* CCCC(=N)CS.O, barrier 59 ± 1 kcal/mol, ΔE = +14 ± 1 kcal/mol  (loss of water)
* CCCC(N)=O.CS, barrier 71 ± 1 kcal/mol, ΔE = 0 ± 1 kcal/mol  (loss of methanethiol)
* CCCCC(N)=O.S, barrier 75 ± 1 kcal/mol, ΔE = -4 ± 1 kcal/mol  (loss of hydrogen sulfide)

---

COC(C)(OC)C(F)(F)F
* COC(C)(F)C(F)(F)OC, barrier 83 ± 1 kcal/mol, ΔE = -2 ± 1 kcal/mol
* CF.COC(OC)=C(F)F, barrier 130 ± 1 kcal/mol, ΔE = +53 ± 1 kcal/mol  (loss of fluoromethane)

---

CCC(C=C(C)C)OCO
* CC/C=C/C(C)C.O=CO, barrier 45 ± 1 kcal/mol, ΔE = -7 ± 1 kcal/mol  (loss of formic acid)
* CC[C@H]1OCO[C@@H]1C(C)C, barrier 65 ± 1 kcal/mol, ΔE = -7 ± 1 kcal/mol
* C=C.CC(C)/C=C/OCO, barrier 66 ± 1 kcal/mol, ΔE = +30 ± 1 kcal/mol  (loss of ethylene)
* CC/C=C\C(C)(C)OCO, barrier 69 ± 1 kcal/mol, ΔE = +6 ± 1 kcal/mol  ([1,3] shift of a group)

---

CC(C)(O)C(O)NN
* CC(C)(O)C=O.NN, barrier 43 ± 1 kcal/mol, ΔE = +17 ± 1 kcal/mol
* CC(C)(O)/C=N/N.O, barrier 61 ± 1 kcal/mol, ΔE = +7 ± 1 kcal/mol  (loss of water)
* C=C(C)C(O)NN.O, barrier 75 ± 1 kcal/mol, ΔE = +19 ± 1 kcal/mol  (loss of water)
* C.CC(=O)C(O)NN, barrier 86 ± 1 kcal/mol, ΔE = +8 ± 1 kcal/mol  (loss of methane)
* CC(C)O.NNC=O, barrier 88 ± 1 kcal/mol, ΔE = +4 ± 1 kcal/mol

---

COC(C)(CC#N)OC
* CO.CO/C(C)=C\C#N, barrier 62 ± 1 kcal/mol, ΔE = +17 ± 1 kcal/mol  (loss of methanol)
* C=C(OC)OC.C=C=N, barrier 67 ± 1 kcal/mol, ΔE = +51 ± 1 kcal/mol
* COC(C)(C=C=N)OC, barrier 98 ± 1 kcal/mol, ΔE = +27 ± 1 kcal/mol
* C.COC(=CC#N)OC, barrier 103 ± 1 kcal/mol, ΔE = +17 ± 1 kcal/mol  (loss of methane)

---

C=NOCNC.S=C1C[C@H]2O[C@@H]12
* C=NOC[NH+](C)C1([S-])CC2OC21, barrier 9 ± 1 kcal/mol, ΔE = -3 ± 1 kcal/mol  (addition)
* C=NOCN(C)C(=S)CC1CO1, barrier 53 ± 1 kcal/mol, ΔE = -42 ± 1 kcal/mol